Computed reactions, easiest found (gas phase, electronic energies; reactants and products apart; machine-learned potential, ±0.03 eV)

# C=P.CCOC(C)=O

| product | barrier (eV) | reaction energy (eV) | kind |
|---|---|---|---|
| C=C(OCC)OPC | 1.35 | -0.32 | addition |
| CCOPCC(C)=O | 1.64 | -1.04 |  |
| C=POC(C)OCC | 1.91 | -0.45 | addition |
| C=C(OCC)OCP | 1.95 | +0.68 | addition |
| CCOCPC(C)=O | 2.24 | -0.06 |  |
| C=POCC.CC=O | 2.26 | +0.05 |  |
| C=PC(C)=O.CCO | 2.77 | +0.59 |  |
| CPCCOC(C)=O | 3.14 | -1.19 | addition |

# C=P.COC(=O)CCF

| product | barrier (eV) | reaction energy (eV) | kind |
|---|---|---|---|
| CO/C(=C/CF)OPC | 1.29 | -0.37 | addition |
| CO/C(=C\CF)OPC | 1.32 | -0.28 | addition |
| COPCC(=O)CCF | 1.64 | -0.98 |  |
| C=POC(CCF)OC | 2.10 | -0.43 | addition |
| C=POC.O=CCCF | 2.28 | +0.15 |  |
| CCPOC(=O)CCF | 2.43 | -1.82 |  |
| COC(=O)C(CF)PC | 2.95 | -1.27 | addition |

# C#CCCOC(C)=O.C=P

| product | barrier (eV) | reaction energy (eV) | kind |
|---|---|---|---|
| CPC=C=CCOC(C)=O | 0.65 | -1.42 | addition |
| CC(=O)OCC=C=CCP | 0.85 | -1.10 | addition |
| C=P/C=C/CCOC(C)=O | 1.35 | -1.86 | addition |
| C=PC(=C)CCOC(C)=O | 1.35 | -1.88 | addition |
| C#CCCOC(=C)OCP | 1.91 | +0.67 | addition |
| CC12OCCC1=CCPO2 | 2.23 | -2.48 |  |
| C#CCCOP=C.CC=O | 2.26 | +0.12 |  |